Calculated reactions and barriers (electronic energies, gas phase; products apart; machine-learned potential)

C([N:3]1C[CH:2]1[CH3:1])#[N:4] → C(=[N:3]C[CH:2]=[CH2:1])=[NH:4] (rearrangement): broken C1–H5, C2–N3; formed N4–H5; ΔE = -4.5 ± 0.4 kcal/mol, barrier 36.8 ± 0.4 kcal/mol

C[CH:1]1[CH2:2][N:3]1C#N → C[CH2:1]/[CH:2]=[N:3]/C#N (rearrangement): broken C1–N3, C2–H4; formed C1–H4; ΔE = -16.4 ± 0.4 kcal/mol, barrier 52.0 ± 2.0 kcal/mol

N#C[N:3]1C[CH:2]1[CH3:1] → N#C[NH:3]C[CH:2]=[CH2:1] (rearrangement): broken C1–H4, C2–N3; formed N3–H4; ΔE = -8.5 ± 0.4 kcal/mol, barrier 60.0 ± 0.5 kcal/mol

N#C[N:4]1[CH:2]([CH3:1])[CH2:3]1 → N#C[N:4]=[CH2:3].[CH2:1]=[CH2:2] (loss of ethylene): broken C1–H5, C2–C3, C2–N4; formed C2–H5; ΔE = +17.1 ± 0.4 kcal/mol, barrier 74.0 ± 0.5 kcal/mol

C[CH:1]1CN1[C:2]#[N:3] → C[C:1]12CN1[C:2]2=[NH:3] (rearrangement): broken C1–H4; formed C1–C2, N3–H4; ΔE = +25.5 ± 0.4 kcal/mol, barrier 94.2 ± 0.4 kcal/mol

CC1N([C:2]#[N:3])[CH2:1]1 → C[C@@H]1N2[C@H:1]1[C:2]2=[NH:3] (rearrangement): broken C1–H4; formed C1–C2, N3–H4; ΔE = +28.3 ± 0.4 kcal/mol, barrier 95.5 ± 0.4 kcal/mol

CCCC(N)(F)[C:1]#C[N:2](C)[OH:3] → CCCC(N)(F)[C:1](=C=[N:2]C)[OH:3] ([1,3] shift of a group): broken N2–O3; formed C1–O3; ΔE = -43.2 ± 0.8 kcal/mol, barrier 52.2 ± 2.2 kcal/mol

CCC[C:1](F)([NH2:2])[C:3]#CN(C)O → CCC[C:1](F)=[NH:2].CN(O)C#[CH:3] (fragmentation): broken C1–C3, N2–H4; formed C3–H4; ΔE = +16.5 ± 0.8 kcal/mol, barrier 77.0 ± 0.8 kcal/mol